Lowest calculated barriers found (electronic energies, gas phase; relative to separate molecules; products apart, ions in contact; closed-shell steps only)

reaction, barrier, reaction energy (kJ/mol)
O=C1[C@H]2C[C@@]12F.O=C=C1CCO1 >> O=C1[C@H]2C[C@@]2(F)C([O-])=C2CC[O+]12  53 ± 4  -136 ± 4
CC(N=C=O)=C(O)O >> CC1(C(=O)O)NC1=O  153 ± 2  48 ± 2
CC(N=C=O)=C(O)O >> C/C(=N/C=O)C(=O)O  196 ± 2  -14 ± 2
CC(N=C=O)=C(O)O >> CC1(C(=O)O)N=C1O  204 ± 2  84 ± 2
CC(N=C=O)=C(O)O >> CC(=C=O)N=C=O.O  222 ± 2  94 ± 2
CC(N=C=O)=C(O)O >> C=C=C(O)O.N#CO  314 ± 2  277 ± 2
C#CC(=C)CS.C=CO[SiH2]C >> C[SiH2]OC1CC=C=C(CS)C1  130 ± 3  -72 ± 3
C#CC(=C)CS.C=CO[SiH2]C >> C[SiH2]OC1C=C=C(CS)CC1  139 ± 3  -73 ± 3
C#CC(=C)CS.C=CO[SiH2]C >> C#C/C(=C\S)CC(C)O[SiH2]C  157 ± 3  -122 ± 3
C#CC(=C)CS.C=CO[SiH2]C >> C=CO[SiH](C)C=C=C(C)CS  167 ± 3  -160 ± 3
C#CC(=C)CS.C=CO[SiH2]C >> C=CO[SiH](C)/C=C/C(=C)CS  201 ± 3  -197 ± 3
COC/[O+]=C1/C=C(C(C)C)C(=O)O1 >> C=O.CC(C)C1=CC(=O)[O+](C)C1=O  260 ± 2  76 ± 2
COCC1=COCS1 >> C=[S+]/C(=C\[O-])COC  144 ± 2  98 ± 2
COCC1=COCS1 >> C=C1COCS1.C=O  210 ± 3  44 ± 2
COCC1=COCS1 >> COCC(=S)C1CO1  270 ± 2  84 ± 2
COCC1=COCS1 >> COCC1=[S+][CH-]OC1  292 ± 3  164 ± 2
C=C(S)C(N)S.O=NC12CC1=N2 >> C=C(S[C@]12C[C@@]1(N=O)N2)[C@H](N)S  127 ± 9  -162 ± 9